Calculated reactions, lowest barriers found (gas phase, electronic energies; relative to separate molecules; products in contact; ±0.8 kcal/mol)

reaction, reaction energy, barrier (kcal/mol)
NCSC#CF.OC#CC=S >> C=[NH2+].FC=C=S.O=C=C=C[S-]  -20.0  3.4
NCSC#CF.OC#CC=S >> NCS1#CC(F)=C(O)C=1C=S  -51.1  11.8
NCSC#CF.OC#CC=S >> NCS/C(=C/F)SC=C=C=O  -69.5  18.4